Easiest reactions found, calculated (gas phase, no zero-point energy; products apart; closed-shell steps only)

# CCOCBOC=C=N
  CCOCB1OC1C=N   activation energy 48.1 ± 0.6 kcal/mol, energy change -7.5 ± 0.6 kcal/mol
  CCOCBOC1C=N1   activation energy 64.8 ± 0.6 kcal/mol, energy change 8.1 ± 0.6 kcal/mol
  CCOCB1NC=CO1   activation energy 66.7 ± 0.6 kcal/mol, energy change -69.5 ± 0.6 kcal/mol
  C=C.N=C=COBCO   activation energy 71.4 ± 0.6 kcal/mol, energy change 17.6 ± 0.6 kcal/mol
  CCOCBOC#CN   activation energy 95.8 ± 0.6 kcal/mol, energy change 16.4 ± 0.6 kcal/mol
  CCOB(C)OC=C=N   activation energy 107.2 ± 0.7 kcal/mol, energy change -54.4 ± 0.6 kcal/mol

---

# C=C[C@@H]1NCC[C@H](C)O1
  C=C/C=N/CCC(C)O   activation energy 57.8 ± 0.6 kcal/mol, energy change 5.9 ± 0.6 kcal/mol
  C=CC(N=C)OC(C)C   activation energy 115.2 ± 0.6 kcal/mol, energy change 19.2 ± 0.6 kcal/mol

---

# CSC(=S)CO
  CS[C@@H]1S[C@@H]1O   activation energy 53.0 ± 0.4 kcal/mol, energy change 7.9 ± 0.4 kcal/mol
  CSC1(S)CO1   activation energy 54.4 ± 0.4 kcal/mol, energy change 25.3 ± 0.4 kcal/mol
  CS/C(S)=C\O   activation energy 59.5 ± 0.4 kcal/mol, energy change 4.8 ± 0.4 kcal/mol
  C[SH]1=[O+]CC=1[S-]   activation energy 66.8 ± 0.4 kcal/mol, energy change 64.0 ± 0.4 kcal/mol
  CS.S=C1CO1   activation energy 69.5 ± 0.4 kcal/mol, energy change 43.2 ± 0.4 kcal/mol
  CSC1(O)CS1   activation energy 74.0 ± 0.4 kcal/mol, energy change 8.7 ± 0.4 kcal/mol
  [CH2-][S+]1SC1CO   activation energy 75.9 ± 0.4 kcal/mol, energy change 37.9 ± 0.5 kcal/mol
  [CH2-][SH+]C(=S)CO   activation energy 98.9 ± 0.5 kcal/mol, energy change 66.4 ± 0.4 kcal/mol

---

# CC(C)(C=N)/C=C/C=C/O
  CC(C)(C=N)[C@@H]1C=C[C@H]1O   activation energy 39.8 ± 0.7 kcal/mol, energy change 14.3 ± 0.7 kcal/mol
  CC(C)(C=N)/C=C/CC=O   activation energy 62.9 ± 0.7 kcal/mol, energy change -3.4 ± 0.7 kcal/mol
  C[C@@]1(C=N)C[C@H]1/C=C\CO   activation energy 75.8 ± 0.7 kcal/mol, energy change 14.4 ± 0.7 kcal/mol
  CC1(C)[C@@H](N)[C@@H]1C=C=CO   activation energy 76.8 ± 0.7 kcal/mol, energy change 28.1 ± 0.7 kcal/mol
  CC1(C)C=C=CC(O)NC1   activation energy 80.4 ± 0.7 kcal/mol, energy change 18.9 ± 0.7 kcal/mol

---

# CC#CC(C)(SCN)P(C)C
  CC=C=C(C)P(C)C.NC=S   activation energy 42.0 ± 0.8 kcal/mol, energy change 4.8 ± 0.8 kcal/mol
  C=PC.CC=C=C(C)SCN   activation energy 48.8 ± 0.8 kcal/mol, energy change 31.4 ± 0.8 kcal/mol
  C=N.CC#CC(C)(S)P(C)C   activation energy 49.3 ± 0.8 kcal/mol, energy change 22.8 ± 0.8 kcal/mol
  CC1=C(P(C)C)C(C)NCS1   activation energy 76.0 ± 2.2 kcal/mol, energy change -26.9 ± 0.8 kcal/mol

---

# CC1(C)OCSC(=O)C1=N
  CC(C)(OC=S)C(N)=C=O   activation energy 57.4 ± 0.7 kcal/mol, energy change 23.3 ± 0.7 kcal/mol
  CC1(C)OCOC(=S)C1=N   activation energy 65.1 ± 0.7 kcal/mol, energy change 6.9 ± 0.7 kcal/mol
  CC(C)(OC=S)C(=N)C=O   activation energy 66.5 ± 0.7 kcal/mol, energy change 17.7 ± 0.7 kcal/mol
  C=C(C)OCSC(O)=C=N   activation energy 70.9 ± 0.8 kcal/mol, energy change 49.1 ± 0.7 kcal/mol
  C=C(C)C(=N)C(=O)SCO   activation energy 77.3 ± 0.7 kcal/mol, energy change 7.8 ± 0.7 kcal/mol
  C.CC1(C#N)OCSC1=O   activation energy 94.0 ± 0.7 kcal/mol, energy change 5.4 ± 0.7 kcal/mol
  CC(C)(C#N)OCSC=O   activation energy 99.2 ± 2.1 kcal/mol, energy change 8.1 ± 0.7 kcal/mol
  CC(C)OCSC(=O)C#N   activation energy 105.1 ± 0.7 kcal/mol, energy change 11.1 ± 0.7 kcal/mol